Computed barriers for different R in [R]CN=C=O with formic acid (addition) (electronic energies, gas phase; relative to separate molecules; lowest routes found; ±3 kJ/mol)

R = methylthio: CSCN=C=O.O=CO → CSCNC(=O)OC=O

R,barrier / kJ/mol,reaction energy / kJ/mol
methyl,43,-56
cyano,38,-61
dimethylamino,52,-46
H,43,-56
tert-butyl,42,-56
methylthio,45,-59
formyl,53,-48
propargyl,49,-58
4-aminophenyl,43,-57
2-oxopropyl,47,-63
oxiranyl,46,-54